Partners for N#CCC1CS1: lowest computed barriers found (gas phase, electronic energies; relative to separate molecules; closed-shell steps only; from a machine-learned potential, ±3 kJ/mol)

1,3-butadiene: C1=CCC(CC2CS2)=NC1, barrier 128 kJ/mol, ΔE -97 kJ/mol
hydrogen fluoride: N=C(F)CC1CS1, barrier 192 kJ/mol, ΔE -16 kJ/mol
acetic acid: CC(=O)OC(=N)CC1CS1, barrier 89 kJ/mol, ΔE -9 kJ/mol
cyclopentadiene: C1=C[C@H]2C[C@@H]1C(C[C@H]1CS1)=N2, barrier 113 kJ/mol, ΔE -18 kJ/mol
hydrogen chloride: N=C(Cl)CC1CS1, barrier 147 kJ/mol, ΔE -18 kJ/mol
formonitrile oxide: c1noc(CC2CS2)n1, barrier 62 kJ/mol, ΔE -224 kJ/mol
hydroxylamine: N=C(CC1CS1)ON, barrier 211 kJ/mol, ΔE -49 kJ/mol
hydrogen bromide: N=C(Br)CC1CS1, barrier 125 kJ/mol, ΔE -24 kJ/mol
pyrrole: C1=C[C@@H]2N[C@H]1N=C2C[C@H]1CS1, barrier 157 kJ/mol, ΔE +90 kJ/mol
1-methoxybutadiene: C=CC[C@@H](N=C=C[C@@H]1CS1)OC, barrier 183 kJ/mol, ΔE +31 kJ/mol